Calculated reaction energies (gas phase, no zero-point energy; products apart; closed-shell steps only; ±1.8 kJ/mol)

reaction, reaction energy (kJ/mol)
CCC(S)(S)C#CO/C=N/C>>CCC(=S)C#CO/C=N/C.S  47
CCC(S)(S)C#CO/C=N/C>>CCC1(S)S/C1=C/O/C=N/C  -94
CCC(C)(N)Cl>>CCC(C)=N.Cl  72
CCC(C)(N)Cl>>CC(C)(N)CCl  20
C[C@@H]1CC(C)(C)C[C@]1(C)O>>CC(=O)C(C)CC(C)(C)C  16
C[C@@H]1CC(C)(C)C[C@]1(C)O>>CCCC(C)(C)CC(C)=O  22
C[C@@H]1CC(C)(C)C[C@]1(C)O>>C.CC1CC(C)(C)CC1=O  25
C[C@@H]1CC(C)(C)C[C@]1(C)O>>C=CC(C)(O)CC(C)(C)C  90
CNCCC(C)(C)SC>>C=CC(C)(C)SC.CN  67